Computed activation energies (electronic energies, gas phase)

Reactions of FCC(=S)SB[SiH3]
- FCC1SB[SiH2]S1: activation energy 171 ± 2 kJ/mol
- F/C=C(/S)SB[SiH3]: activation energy 246 ± 2 kJ/mol  ([1,3] hydrogen shift)
- FC(=S)CSB[SiH3]: activation energy 292 ± 2 kJ/mol


Reactions of CCS/C(S)=C/C(C)(C)C
- CC[SH+]/C([S-])=C/C(C)(C)C: activation energy 148 ± 3 kJ/mol  ([1,3] hydrogen shift)
- C=C.CC(C)(C)CC(=S)S: activation energy 187 ± 3 kJ/mol  (loss of ethylene)
- CCSC(=S)CC(C)(C)C: activation energy 216 ± 3 kJ/mol  ([1,3] hydrogen shift)
- C.CCSC(=S)C=C(C)C: activation energy 255 ± 3 kJ/mol  (loss of methane)
- CC(C)(C)C#CS.CCS: activation energy 346 ± 9 kJ/mol


Reactions of CC1CN=C1C#N
- C=N/C(C#N)=C/C: activation energy 140 ± 2 kJ/mol  (ring opening)
- C=N/C(C#N)=C\C: activation energy 165 ± 2 kJ/mol  (ring opening)
- C=CCN=C=C=N: activation energy 306 ± 2 kJ/mol
- CC1C=NC1=C=N: activation energy 419 ± 2 kJ/mol  ([1,5] hydrogen shift)